Computed reactions, easiest found (gas phase, electronic energies; products apart; machine-learned potential)

CCC1=NC[C@@H](F)C[C@]1(O)Cl
→ CCC1=NCC(F)CC1=O.Cl: Ea = 32.8 ± 0.8 kcal/mol, ΔE = 7.1 ± 0.8 kcal/mol  (loss of hydrogen chloride)
→ CCC1=NCC(F)C=C1O.Cl: Ea = 38.4 ± 0.8 kcal/mol, ΔE = 15.2 ± 0.8 kcal/mol  (loss of hydrogen chloride)
→ CCC1=C(O)CC(F)C=N1.Cl: Ea = 41.2 ± 0.8 kcal/mol, ΔE = 18.1 ± 0.8 kcal/mol  (loss of hydrogen chloride)
→ CCC1=NCC=CC1(O)Cl.F: Ea = 65.9 ± 0.8 kcal/mol, ΔE = 12.6 ± 0.8 kcal/mol  (loss of hydrogen fluoride)
→ C/C=C1\NC[C@@H](F)C[C@]1(O)Cl: Ea = 74.1 ± 0.8 kcal/mol, ΔE = 4.3 ± 0.8 kcal/mol  ([1,3] hydrogen shift)
→ CCC1=C(Cl)CC(F)C=N1.O: Ea = 74.1 ± 0.8 kcal/mol, ΔE = 15.8 ± 0.8 kcal/mol  (loss of water)
→ CCC1=NCC(F)C=C1Cl.O: Ea = 75.1 ± 0.8 kcal/mol, ΔE = 14.7 ± 0.8 kcal/mol  (loss of water)
→ C=CF.C=N/C(CC)=C(\O)Cl: Ea = 77.8 ± 0.8 kcal/mol, ΔE = 46.8 ± 0.8 kcal/mol  (retro-[4+2] cycloaddition)

[N-]=[N+]=N/C=C\Oc1ccccc1
→ C1=NC1Oc1ccccc1.N#N: Ea = 34.4 ± 2.2 kcal/mol, ΔE = -30.1 ± 0.8 kcal/mol  (loss of nitrogen)
→ C1=NN=NC1Oc1ccccc1: Ea = 38.8 ± 0.8 kcal/mol, ΔE = -2.5 ± 0.8 kcal/mol  (ring closure (ring of 5))